Lowest calculated barriers found (electronic energies, gas phase; reactants and products apart; closed-shell steps only; machine-learned potential)

reaction, barrier, reaction energy (kcal/mol)
C#CC(C)(C)SC>>C=C=C(C)C.C=S,41.5 ± 0.5,+24.1 ± 0.5
C#CC(C)(C)SC>>CSC=C=C(C)C,54.2 ± 0.6,-2.6 ± 0.5
C#CC(C)(C)SC>>CSC1=CC1(C)C,73.1 ± 2.1,+13.2 ± 0.5
BC1CCNCN1C>>[BH3-]C1C=[N+](C)CNC1,24.6 ± 0.6,+5.2 ± 0.6
BC1CCNCN1C>>BC(CCN=C)NC,56.8 ± 0.6,+14.7 ± 0.6
BC1CCNCN1C>>BC1NCCCN1C,79.1 ± 0.6,+1.6 ± 0.6
C=[O+][O-].COCOC>>C=O.COCOCO,23.2 ± 0.3,-96.7 ± 0.3
C=[O+][O-].COCOC>>COC(COO)OC,26.4 ± 0.4,-51.7 ± 0.4
C=[O+][O-].COCOC>>COCOCCOO,27.2 ± 0.3,-49.4 ± 0.3
N/C=C\C(C=O)c1ccc(F)cc1>>N=C/C=C(\CO)c1ccc(F)cc1,44.9 ± 0.9,+5.7 ± 0.9
N/C=C\C(C=O)c1ccc(F)cc1>>C=O.N=C/C=C/c1ccc(F)cc1,56.7 ± 1.0,+25.3 ± 0.9
N#CCCOCOCCN>>COCCN.N#CCC=O,73.5 ± 0.7,+12.4 ± 0.7
N#CCCOCOCCN>>N=C=CCOCOCCN,94.0 ± 0.7,+26.7 ± 0.7
N#CCCOCOCCN>>C=O.N#CCCOCCN,95.2 ± 0.8,+15.7 ± 0.7
ClC1=CSOCOO1>>O=C(Cl)/C=[S+]\OC[O-],2.6 ± 0.6,-5.8 ± 2.1